[R]C=N with formic acid (addition): calculated barriers for 6 substituents R (electronic energies, gas phase; relative to separate molecules; lowest routes found; machine-learned potential, ±2 kJ/mol)

R = isopropenyl: C=C(C)C=N.O=CO → C=C(C)/C=N/C(O)O

barrier, kJ/mol
C=C(C)C=N.O=CO → C=C(C)/C=N/C(O)O: 158
C=N.O=CO → C=NC(O)O: 163
N=CC1CC1.O=CO → OC(O)/N=C/C1CC1: 159
COC(=O)C=N.O=CO → COC(=O)/C=N/C(O)O: 181
CC#CC=N.O=CO → CC#C/C=N/C(O)O: 166
CSC=N.O=CO → CS/C=N/C(O)O: 180